Computed reactions and their energies (gas phase, electronic energies; relative to separate molecules; ±3 kJ/mol)

reaction, reaction energy (kJ/mol)
C=C(N)NO.CC/C=C\CF>>CCCC(CF)CC(=N)NO  -149
C=C(N)NO.CC/C=C\CF>>CC[C@H](/C=C/F)C[C@H](N)NO  -83